Calculated reactions, lowest barriers found (gas phase, no zero-point energy; products apart; closed-shell steps only; from a machine-learned potential)

reaction, reaction energy, barrier (kcal/mol)
C[C@@H]1C[C@@](C)(N)N1O>>C/C=N/O.C=C(C)N  +9.4 ± 0.6  51.6 ± 2.1
C[C@@H]1C[C@@](C)(N)N1O>>CCCC(C)(N)N=O  +1.1 ± 0.6  91.8 ± 0.6
C=CC1(F)CC12CC2>>C=C1CCCC=C1F  -46.8 ± 0.6  47.7 ± 2.1
C=CC1(F)CC12CC2>>C/C=C(/F)CC1=CC1  +9.2 ± 0.6  50.5 ± 0.6
C=CC1(F)CC12CC2>>C=C=C(F)C1(C)CC1  -2.1 ± 0.6  53.9 ± 0.6
C=CC1(F)CC12CC2>>C/C=C(\F)CC1=CC1  +7.7 ± 0.6  59.2 ± 0.6
C=CC1(F)CC12CC2>>C=CC1=CC12CC2.F  +35.0 ± 0.6  75.4 ± 0.6
C=CC1(F)CC12CC2>>C=CC1(F)C=C1CC  +0.8 ± 0.6  88.4 ± 2.1
O=C=NC(=O)S>>O=C=NC(O)=S  +5.7 ± 0.4  34.4 ± 0.4
O=C=NC(=O)S>>N=C=O.O=C=S  -9.8 ± 0.4  40.3 ± 0.5
CO[C@@]1(OC(C)=N)C[C@H]1N>>COC(C)(C=N)OC(C)=N  -14.7 ± 0.7  52.8 ± 0.7
CO[C@@]1(OC(C)=N)C[C@H]1N>>CC(N)=O.COC1=C(N)C1  +27.7 ± 0.7  53.3 ± 0.7
CO[C@@]1(OC(C)=N)C[C@H]1N>>COC(=O)CC(N)C(C)=N  -38.9 ± 0.7  62.5 ± 0.7
CO[C@@]1(OC(C)=N)C[C@H]1N>>CCC(N)C(=O)OC(C)=N  -43.2 ± 0.7  71.8 ± 2.1
CCC(=O)C1=C(N)N(O)O1>>CCC(=O)C(=O)/C(N)=N/O  -63.1 ± 0.7  7.2 ± 0.7
CCC(=O)C1=C(N)N(O)O1>>CC/C(O)=C1\ON(O)C1=N  +1.3 ± 0.7  19.2 ± 0.7
CN1C=C(C#N)OC(F)C1=O>>CN1[C][C@@H](C#N)O[C@@H](F)C1=O  +47.4 ± 0.8  68.1 ± 0.8
CN1C=C(C#N)OC(F)C1=O>>C[N+]1=CC(C#N)OC(F)=C1[O-]  +54.5 ± 2.1  71.9 ± 0.8
CN1C=C(C#N)OC(F)C1=O>>CN1C=C(C#N)OC(F)=C1O  +35.4 ± 0.8  74.4 ± 0.8
CN1C=C(C#N)OC(F)C1=O>>C[NH+]1C=C(C#N)OC(F)=C1[O-]  +59.3 ± 0.8  94.9 ± 0.8
CN1C=C(C#N)OC(F)C1=O>>C/N=C/C1=C=NC(=O)C(F)O1  +69.4 ± 0.8  108.7 ± 0.8
C=CC(=C=C=N)CC=O>>C=CC(=C)C=C=N.[C-]#[O+]  -12.2 ± 0.6  39.3 ± 0.6
C=CC(=C=C=N)CC=O>>CC1C(C#N)=C1CC=O  -4.8 ± 0.6  46.3 ± 0.6
C=CC(=C=C=N)CC=O>>C=CC(=C=C=N)/C=C/O  +5.2 ± 0.6  63.8 ± 0.6
C=CC(=C=C=N)CC=O>>N=C=C1C2=CCOC1C2  +52.6 ± 0.6  64.0 ± 0.6
C=CC(=C=C=N)CC=O>>C=C/C(=C\C#N)CC=O  -38.7 ± 0.6  70.1 ± 0.6
C=CC(=C=C=N)CC=O>>N=C=C1OC2CC=C1C2  +45.3 ± 0.7  72.7 ± 0.6
CC#CCCC(F)Br>>Br.CC#CC/C=C/F  +22.8 ± 0.6  56.3 ± 0.6
CC#CCCC(F)Br>>Br.CC#CC/C=C\F  +22.8 ± 0.6  57.8 ± 0.6
CC#CCCC(F)Br>>C=C(F)Br.C=C=CC  +32.1 ± 0.6  68.2 ± 0.6
CC#CCCC(F)Br>>CC#CC/C=C/Br.F  +15.6 ± 0.6  68.5 ± 0.6
CC#CCCC(F)Br>>CC#CC/C=C\Br.F  +16.0 ± 0.6  68.7 ± 0.6
CC#CCCC(F)Br>>CC#CCC(F)CBr  -0.5 ± 0.6  77.0 ± 0.8